Calculated reactions, lowest barriers found (gas phase, electronic energies; ±2 kJ/mol)

reaction, reaction energy, barrier (kJ/mol)
C/C=C/O/C(C)=C\S >> CCC1OC(C)=CS1  -84  115
C/C=C/O/C(C)=C\S >> CC[C@H]1O[C@@]1(C)C=S  9  143